Calculated relative energies of isomers, kcal/mol (electronic energies, gas phase; best shapes found; from a machine-learned potential, ±0.7 kcal/mol)

CP(C)C(C=O)CC(=O)Br  0
CP(C)C(O)/C=C/C(=O)Br  11
CP(C)[C@H](O)[C@@H](Br)C=C=O  21
CP(C)C(O)C=C=C(O)Br  48

---

CC(F)N1CC=CNC1  0
C=NC[C@H](C=N)[C@@H](C)F  11
C=N/C=C\CNC(C)F  13

---

O=C(/C=C/CO)OC(F)(F)F  0
O=C(CC1CO1)OC(F)(F)F  11
O/C(=C\C1CO1)OC(F)(F)F  29
OCC1C=C(OC(F)(F)F)O1  37
OCC=C=C(O)OC(F)(F)F  40

---

C[C@H]1N=CN(CN)[C@@H](N)S1  0
CC(/N=C\NCN)SC=N  15
CC([S-])N/C=[N+](\C=N)CN  28
C[C@H]1N=C[N-][C@@H]([NH2+]CN)S1  32